Computed barriers and reaction energies (gas phase, no zero-point energy; reactants and products apart; ±0.6 kcal/mol)

C1=NC(=[CH2:1])[N:2]([CH2:3][OH:4])CC1 → C1=NC([CH3:1])=[N:2]CC1.[CH2:3]=[O:4] (loss of formaldehyde): broken N2-C3, O4-H5; formed C1-H5; barrier 36.0 kcal/mol, energy change 13.0 kcal/mol

C=C1N=CCC[N:1]1[CH2:2][OH:3] → C=C1N=CCC[NH:1]1.[CH2:2]=[O:3] (loss of formaldehyde): broken N1-C2, O3-H4; formed N1-H4; barrier 46.1 kcal/mol, energy change 19.7 kcal/mol

OCN1C[CH2:2]C=NC1=[CH2:1] → OCN1C[CH:2]=CN=C1[CH3:1] ([1,5] hydrogen shift): broken C2-H3; formed C1-H3; barrier 66.1 kcal/mol, energy change -6.5 kcal/mol

C=C1N(CO)CC[CH:2]=[N:1]1 → C=C1N(CO)CC[C:2][NH:1]1 ([1,2] hydrogen shift): broken C2-H3; formed N1-H3; barrier 86.2 kcal/mol, energy change 35.9 kcal/mol

---

C[C@:2]1(N=[CH2:1])C[C@@:3]1(CO)[CH3:4] → C/[C:2](C[C:3](CO)=[CH2:4])=N/[CH3:1] (rearrangement): broken C2-C3, C4-H5; formed C1-H5; barrier 36.2 kcal/mol, energy change -10.0 kcal/mol

C=N[C@@:1]1(C)C[C@:2]1(C)C[OH:3] → C=N[C@@H:1](C)C[C@:2]1(C)C[O:3]1 (rearrangement): broken C1-C2, O3-H4; formed C1-H4, C2-O3; barrier 73.5 kcal/mol, energy change 0.3 kcal/mol

---

CC(Br)=[C:2]=[CH:1]C.N1=[CH:3]NON[CH2:4]1 → C/C(Br)=[CH:2]/[C@@H:1](C)[C@@H:3]1N=[CH:4]NON1 (addition): broken C4-H5; formed C1-C3, C2-H5; barrier 38.4 kcal/mol, energy change -38.9 kcal/mol

---

C[N:1]1C=N[CH2:2][O:3][C:4]1(C)C → C/[N:1]=C/N=[CH2:2].C[C:4](C)=[O:3] (retro-[4+2] cycloaddition): broken N1-C4, C2-O3; barrier 38.6 kcal/mol, energy change 25.3 kcal/mol

CC1(C)O[CH2:3]N=C[N:2]1[CH3:1] → CC1(C)O[CH:3]=NC=[N:2]1.[CH4:1] (loss of methane): broken C1-N2, C3-H4; formed C1-H4; barrier 83.0 kcal/mol, energy change 2.7 kcal/mol